Calculated reactions and barriers (gas phase, no zero-point energy; products apart)

C#CC(Cl)C(N[OH:2])=[CH2:1]>>C#CC(Cl)/C(=[NH+]/[O-:2])[CH3:1]
broken O2–H3; formed C1–H3
barrier 1.36 ± 0.02 eV, reaction energy -0.21 ± 0.02 eV

C#CC(Cl)C(=[CH2:1])[NH:2]O>>C#CC(Cl)/C([CH3:1])=[N:2]\O
broken N2–H3; formed C1–H3
barrier 2.40 ± 0.02 eV, reaction energy -0.62 ± 0.02 eV

C=C(N[OH:3])C(Cl)[C:2]#[CH:1]>>C=C1N[O:3][C:2](=[CH2:1])C1Cl
broken O3–H4; formed C1–H4, C2–O3
barrier 2.61 ± 0.02 eV, reaction energy -1.08 ± 0.02 eV

ClC(C(=[CH2:3])[NH:4][OH:5])[C:2]#[CH:1]>>ClC1C(=[NH:4])[CH2:3]/[C:2]1=[CH:1]/[OH:5]
broken N4–O5; formed C1–O5, C2–C3
barrier 2.80 ± 0.09 eV, reaction energy -2.26 ± 0.02 eV

C=C(C(Cl)[C:2]#[CH:1])[NH:3]O>>C=C1C(Cl)[C:2](=[CH2:1])[N:3]1O
broken N3–H4; formed C1–H4, C2–N3
barrier 3.71 ± 0.03 eV, reaction energy -0.49 ± 0.02 eV

---

C[C:1](N1CC1)([OH:2])[F:3]>>C[C:1](N1CC1)=[O:2].[FH:3]
broken C1–F3, O2–H4; formed F3–H4
barrier 1.23 ± 0.02 eV, reaction energy 0.20 ± 0.02 eV

C[C:1](F)([OH:2])[N:3]1CC1>>C1C[NH:3]1.C[C:1](F)=[O:2]
broken C1–N3, O2–H4; formed N3–H4
barrier 1.69 ± 0.02 eV, reaction energy 0.36 ± 0.02 eV

O[C:2](N1CC1)([CH3:1])[F:3]>>O[C:2](N1CC1)=[CH2:1].[FH:3]
broken C1–H4, C2–F3; formed F3–H4
barrier 2.49 ± 0.02 eV, reaction energy 1.05 ± 0.02 eV

F[C:2](N1CC1)([CH3:1])[OH:3]>>F[C:2](N1CC1)=[CH2:1].[OH2:3]
broken C1–H4, C2–O3; formed O3–H4
barrier 2.91 ± 0.02 eV, reaction energy 1.21 ± 0.02 eV

O[C:2](F)([CH3:1])[N:3]1CC1>>C1C[NH:3]1.O[C:2](F)=[CH2:1]
broken C1–H4, C2–N3; formed N3–H4
barrier 3.38 ± 0.02 eV, reaction energy 1.44 ± 0.02 eV

---

C[CH2:1][C@@:2]1([Cl:3])SCO[C@H]1F>>C/[CH:1]=[C:2]1/SCOC1F.[ClH:3]
broken C1–H4, C2–Cl3; formed Cl3–H4
barrier 1.95 ± 0.03 eV, reaction energy 0.70 ± 0.03 eV

CC[C@@:1]1([Cl:2])SCO[C@H:3]1F>>CC[C:1]1=[C:3](F)OCS1.[ClH:2]
broken C1–Cl2, C3–H4; formed Cl2–H4
barrier 2.10 ± 0.03 eV, reaction energy 1.01 ± 0.03 eV

CC[C@:1]1([Cl:2])[C@H](F)O[CH2:4][S:3]1>>CC[C:1](C(F)O[CH2:4][Cl:2])=[S:3]
broken C1–Cl2, S3–C4; formed Cl2–C4
barrier 2.97 ± 0.03 eV, reaction energy 0.73 ± 0.03 eV

F[C@@H]1OC[S:4][C@:3]1(Cl)[CH2:2][CH3:1]>>F[C@@H]1OC[S:4][CH2:2][C@:3]1(Cl)[CH3:1]
broken C1–C2, C3–S4; formed C1–C3, C2–S4
barrier 4.36 ± 0.03 eV, reaction energy -0.10 ± 0.03 eV